Retro-[2+2] cycloaddition, calculated (gas phase, no zero-point energy; products apart; closed-shell steps only)

barrier, reaction energy in kcal/mol
C[C@@H](C=O)[C@H]1ONS1 → CC(C=O)C=O.N=S: 26.9 ± 2.1, -14.2 ± 2.1
C=NN1CC[C@@]12O[C@@H](O)N2C → C/N=C\O.C=NN1CCC1=O: 37.1 ± 0.8, -4.2 ± 0.8
CCN1CC(C)(CC[SiH3])O1 → C=NCC.CC(=O)CC[SiH3]: 38.2 ± 2.1, -28.3 ± 0.7
C[C@@H]1N[C@H](C)[C@]2(C)CN[C@]12C → C=N.CC1=C(C)[C@@H](C)N[C@H]1C: 65.5 ± 2.2, 17.7 ± 0.8
CCN1[C@H](C)S[C@@H]1CF → CC/N=C/CF.CC=S: 66.6 ± 2.1, 18.8 ± 0.6
C=C=C=C1[C@H](C)O[C@@H]1C → C=C=C=C=CC.CC=O: 68.3 ± 0.4, 15.0 ± 0.4